Isomers, calculated energies in kcal/mol (gas phase, no zero-point energy; best shapes found)

C/N=C1/COB1N  0
CN=C=COBN  16 ± 1
C/N=C(\BN)C=O  17 ± 1
C=[N+]1/C(=[BH-]/N)C1O  66 ± 1
C=[N+]1/C(=[BH-]\N)C1O  66 ± 1
C[N+]#CC(O)[BH-]=N  75 ± 1

---

C#CC(=O)C(C)NN  0
C=C=C([O-])/C(C)=[NH+]\N  17 ± 1
C=C=C([O-])C(C)N=[NH2+]  43 ± 2

---

CC1COCNC1(C)C  0
C=NC(C)(C)C(C)CO  13 ± 1
CC1CON(C)C1(C)C  36 ± 1

---

C[Si@H]1OP(S)[C@H](Cl)N1C=O  0
C[Si@H]1OP(S)[C@@]2(Cl)[C@H](O)N12  31 ± 1
C[Si@@H](O)N1[C@@H](O)[C@]1(Cl)P=S  51 ± 1